Computed activation energies (gas phase, electronic energies; relative to separate molecules; ±0.8 kcal/mol)

Reactions of Cc1[nH+][c-]co1.SC1=NCCC1
* C=C(NC(C)=O)N1CCCC1=S, barrier 21.7 kcal/mol